Calculated reaction energies (gas phase, electronic energies; reactants and products apart; closed-shell steps only; from a machine-learned potential)

C=CO.N=CCc1ccc(F)cc1
→ OCCN/C=C/c1ccc(F)cc1: ΔE = -0.75 ± 0.04 eV  (addition)
→ N=CCC1=CC=C(F)C(CC=O)C1: ΔE = 0.02 ± 0.04 eV  (addition)
CC[O+]1[BH2-]C(C)(OC)N1C
→ CCO[BH2-]/[N+](C)=C(\C)OC: ΔE = -3.07 ± 0.03 eV
CN(C)OCC(N)(F)F
→ CN(C)OCC(=N)F.F: ΔE = 0.70 ± 0.03 eV  (loss of hydrogen fluoride)
→ CN(C)O/C=C(\N)F.F: ΔE = 1.16 ± 0.03 eV  (loss of hydrogen fluoride)
→ C=NC.NC(F)(F)CO: ΔE = -0.71 ± 0.03 eV
→ CN(C)OC(N)(F)CF: ΔE = 0.01 ± 0.03 eV
CC(C)CC=N.O=CO
→ CC(C)C/C=N/C=O.O: ΔE = 0.23 ± 0.03 eV
→ CC(C)C/C=N\C=O.O: ΔE = 0.27 ± 0.03 eV
→ CC(C)C(C=N)C(O)O: ΔE = -0.07 ± 0.03 eV  (addition)
CS(=O)C(=N)Cc1ccncc1
→ C=C1C=CN=CC1.CS(=O)C#N: ΔE = 2.28 ± 0.04 eV
→ CS(=O)C1=NC2CN=CC=C2C1: ΔE = 0.99 ± 0.04 eV
→ CS(=O)C#N.Cc1ccncc1: ΔE = 0.90 ± 0.04 eV
→ [CH2-][S+]1OC2C=NC=CC2CC1=N: ΔE = 2.49 ± 0.04 eV
COC(=N)CNC(C)=O
→ COC1(N)CN=C(C)O1: ΔE = 0.32 ± 0.03 eV
→ COC(=N)C/N=C(\C)O: ΔE = 0.51 ± 0.03 eV  ([1,3] hydrogen shift)
→ COC1=CNC(C)(O)N1: ΔE = 1.07 ± 0.03 eV
→ COC1=NC(C)(O)NC1: ΔE = 0.41 ± 0.03 eV
→ CC(=O)NCC#N.CO: ΔE = 0.72 ± 0.03 eV  (loss of methanol)
→ CO/C(CN)=N/C(C)=O: ΔE = 0.45 ± 0.03 eV
→ C=C(O)NCC(=N)OC: ΔE = 1.06 ± 0.03 eV  ([1,3] hydrogen shift)
→ C=C=O.COC(=N)CN: ΔE = 1.77 ± 0.03 eV  (loss of ketene)
→ CC(=O)NC=C=N.CO: ΔE = 1.88 ± 0.03 eV  (loss of methanol)
→ C.COC(=N)CN=C=O: ΔE = 0.71 ± 0.03 eV  (loss of methane)
CC(=N)C(N)=O.Cl
→ CC(=N)C(N)(O)Cl: ΔE = 0.26 ± 0.02 eV  (addition)
→ C[C]N.NC(=O)Cl: ΔE = 1.90 ± 0.02 eV
N#CCC=N
→ C#N.C=C=N: ΔE = 1.43 ± 0.02 eV  (loss of hydrogen cyanide)
→ N#C/C=C/N: ΔE = -0.20 ± 0.02 eV  ([1,3] hydrogen shift)
→ [C]1CC=NN1: ΔE = 1.95 ± 0.02 eV
→ C=CNC#N: ΔE = 0.39 ± 0.02 eV  ([1,3] shift of a group)
→ N=CC1C=N1: ΔE = 1.78 ± 0.02 eV
→ CC#N.[C-]#[NH+]: ΔE = 0.88 ± 0.02 eV
→ C=C=NC=N: ΔE = 1.11 ± 0.02 eV  ([1,3] shift of a group)
→ N=C1CC=N1: ΔE = 0.97 ± 0.02 eV
→ C#N.CC#N: ΔE = 0.22 ± 0.02 eV  (loss of hydrogen cyanide)